Calculated barriers (gas phase, no zero-point energy)

# COC(O)COP(=O)(O)O

| product | barrier (kcal/mol) |
|---|---|
| COC1COP(O)(O)(O)O1 | 25 ± 1 |
| CO.O=CCOP(=O)(O)O | 46 ± 1 |
| COC(O)C[OH+]P(=O)([O-])O | 49 ± 1 |
| CO[C@H](O)[C@H]1OP1(O)(O)O | 62 ± 1 |
| COP1(O)(O)OCC(O)O1 | 78 ± 1 |


# CC1OC(C)(C)SC(=O)S1

| product | barrier (kcal/mol) |
|---|---|
| CC(C)=O.CC=S.O=C=S | 41 ± 1 |
| C=C(C)OC(C)SC(O)=S | 56 ± 1 |
| C=COC(C)(C)SC(=O)S | 58 ± 1 |
| C=COC(C)(C)SC(O)=S | 58 ± 1 |


# CP(C)C(CO)OP(=O)(O)O

| product | barrier (kcal/mol) |
|---|---|
| CP(C)C1COP(O)(O)(O)O1 | 27 ± 1 |
| CP(C)/C=C/O.O=P(O)(O)O | 47 ± 1 |
| CP(C)C1COP(=O)(O)O1.O | 54 ± 1 |
| CP1CP(O)(O)(O)OC1CO | 62 ± 1 |


# C=CC(C)(OC)OCS

| product | barrier (kcal/mol) |
|---|---|
| C/C=C(\C)OC.O=CS | 42 ± 1 |
| C=CC(C)(O)OC.C=S | 43 ± 1 |
| C/C=C(\C)OCS.C=O | 48 ± 1 |
| COC1(C)CCSCO1 | 60 ± 2 |
| C=CC(C)(S)OC.C=O | 61 ± 1 |
| C=C=C(C)OC.OCS | 74 ± 1 |


# CC(/N=C/PCN)=C(/F)Br

| product | barrier (kcal/mol) |
|---|---|
| C/C([N-]/C=P/C[NH3+])=C(/F)Br | 39 ± 1 |
| C/C(N/C=P/CN)=C(/F)Br | 45 ± 1 |
| C/C(NC1NCP1)=C(/F)Br | 54 ± 1 |
| C=N.CC(/N=C/P)=C(/F)Br | 55 ± 1 |
| C/C(=N/[C@H]1P[C@H]1N)[C@H](F)Br | 61 ± 1 |


# C=C(Br)[C@H]1C=C[C@H]1Cl

| product | barrier (kcal/mol) |
|---|---|
| C=C(Br)/C=C\C=C\Cl | 31 ± 1 |
| Br.C#C[C@H]1C=C[C@H]1Cl | 69 ± 1 |